Lowest calculated barriers found (electronic energies, gas phase; machine-learned potential, ±2 kcal/mol)

reactant: CC(O)/C=C\C(S)=N/N=S
product: C[C@@H](O)[C@H]1C=C(S)N=[N+]1[S-]
barrier: 11 kcal/mol
reaction energy: -23 kcal/mol